Easiest reactions found, calculated (gas phase, no zero-point energy; reactants and products apart; closed-shell steps only; from a machine-learned potential)

From C/C=C(\OC)C(F)=C=O

| product | reaction energy (kcal/mol) | barrier (kcal/mol) |
|---|---|---|
| COC1=C(F)C(=O)C1C | -17.3 ± 0.6 | 12.1 ± 0.6 |


From C=C(C#N)C(C)(OC)[SiH2]C

| product | reaction energy (kcal/mol) | barrier (kcal/mol) |
|---|---|---|
| CO[C@]1(C)[Si@@H](C)[C@]1(C)C#N | 8.0 ± 0.7 | 52.9 ± 0.7 |
| C=C(C#N)C(=C)[SiH2]C.CO | 13.8 ± 0.7 | 63.5 ± 0.7 |
| CO[C@]1(C)[SiH2]CC[C@H]1C#N | -11.9 ± 0.7 | 100.9 ± 0.7 |


From C/C=C(/C#CBr)NCC

| product | reaction energy (kcal/mol) | barrier (kcal/mol) |
|---|---|---|
| C/C=C1\NCC\C1=C\Br | -36.4 ± 0.6 | 65.0 ± 2.1 |


From Cc1ncc(F)o1.NC1=CNOC1

| product | reaction energy (kcal/mol) | barrier (kcal/mol) |
|---|---|---|
| CC1=NC[C@](F)([C@]2(N)C=NOC2)O1 | -41.0 ± 0.9 | 30.9 ± 0.9 |
| CC1=N[C@H]([C@H]2NOCC2=N)[C@@H](F)O1 | -30.6 ± 0.9 | 39.4 ± 0.9 |
| C=C1OC(F)=CN1[C@H]1NOC[C@@H]1N | 4.3 ± 0.9 | 43.5 ± 0.9 |